[3,3] sigmatropic shift: 10 computed examples (gas phase, electronic energies; closed-shell steps only; machine-learned potential)

barrier, reaction energy in kcal/mol
C=NCC1OC(=O)CC1=C → C=NC/C=C1\COC(=O)C1: 73 ± 1, +4 ± 1
CC1=CCC1N=C=C=O → CC1=CCC1C(=O)C#N: 8 ± 1, -47 ± 1
C=CC(CN)CC(=O)OC → C=C(OC)OC/C=C/CN: 61 ± 1, +38 ± 1
C/C=C/ON=C=NO → CC(C=O)N(O)C#N: 10 ± 1, -59 ± 1
C=NCC(F)(/N=C\C)NC → C=NCC(C)/N=C(/F)NC: 33 ± 1, -9 ± 1
C#CN(CC)N(C)C=O → CCN=C=CO/C=N/C: 43 ± 1, -12 ± 1
C=C1OC1/N=N/C → CN1CC(=O)C=N1: 36 ± 2, -51 ± 1
C/C=C1/CC=C(O)OC1 → C=C1C[C@@H](C(=O)O)[C@H]1C: 38 ± 1, -10 ± 1
[N-]=[N+]=NC(=O)/C=C\Cl → [N-]=[N+]=NC(Cl)C=C=O: 42 ± 1, +14 ± 1
O=C=C(Cl)C1CC1=O → C=C1C=C(Cl)C(=O)O1: 11 ± 1, -55 ± 1